Hydrogen transfer between molecules, calculated barrier (electronic energies, gas phase; relative to the pair in contact; ±0.6 kcal/mol)

(barrier; kcal/mol)
- CS.N#CCCN=C=[N-] → C[S-].N#CCCNC#N: 1.3
- C=[N+]([O-])[O-].O/C=C/S → C=[N+]([O-])O.O/C=C/[S-]: 1.1
- C=[N+]([O-])[O-].CN(C)/C=C/Br → CN(C)/C=[C-]/Br.C[N+](=O)[O-]: 23.4
- C#CC(C)C.C=[N+]([O-])[O-] → C[N+](=O)[O-].[C-]#CC(C)C: 19.0